Loss of water, calculated barrier and reaction energy (electronic energies, gas phase; products apart; closed-shell steps only; machine-learned potential)

(barrier, reaction energy; kJ/mol)
C=C[C@H](C#N)C(=N)[C@@H](C)O → C=CC(=N)C(C#N)C=C.O: 302 ± 3, 68 ± 3
C[C@H]1[C@H]2N[C@@](O)(S)[C@@]12C=S → C[C@H]1[C@H]2NC(=S)[C@@]12C=S.O: 147 ± 3, 3 ± 3
CC[C@H](N)[C@](N)(O)CC → CCC(=N)C(N)CC.O: 234 ± 3, 55 ± 3
CNN/C=N/O → CNNC#N.O: 251 ± 2, -95 ± 2
C/C(=C\CCN=O)C(C)O → C=C/C(C)=C/CCN=O.O: 291 ± 3, 46 ± 3
C=N[C@](O)(C[C@H](C)O)NP → C=CCC(O)(N=C)NP.O: 317 ± 3, 83 ± 3
C=C(C)/C(CC)=N/C(C)O → C=C(C)C(=C/C)/N=C/C.O: 260 ± 3, 57 ± 3
CNC/C=C/CO → C=C=CCNC.O: 351 ± 2, 94 ± 2
C=C(O)[C@H](C)[C@H](C)ONC → C#C[C@H](C)[C@H](C)ONC.O: 366 ± 3, 134 ± 3
CNC(CO)CCl → C=C(CCl)NC.O: 317 ± 2, 30 ± 2
CCO[C@H](O)[C@H](C)O → CCO/C=C(\C)O.O: 306 ± 1, 92 ± 1
CCC[C@H]1N[C@H]1[C@@](C)(O)S → CCC[C@H]1N[C@H]1C(C)=S.O: 184 ± 3, 39 ± 3
CNC1=CCP(S)C1O → CNC1=CC=P(S)=C1.O: 302 ± 3, 33 ± 3
CCOC(C)(O)CN → C=C(CN)OCC.O: 274 ± 2, 94 ± 2
C/C=C(/O)CCC(C)C → CC#CCCC(C)C.O: 345 ± 2, 105 ± 2
CNCCC(C)SO → CNCCC(C)=S.O: 251 ± 2, -5 ± 2
CCC[C@H]1N[C@H]1[C@@](C)(O)S → C=C(S)[C@@H]1N[C@@H]1CCC.O: 302 ± 3, 55 ± 3
CCO[C@H](O)[C@H](C)O → C=CC(O)OCC.O: 314 ± 1, 82 ± 1
C[C@H](O)C#C[C@@H](C)C(=N)F → CC=C=C=C(C)C(=N)F.O: 281 ± 3, 56 ± 3
C[C@H](O)C#C[C@@H](C)C(=N)F → C=CC#CC(C)C(=N)F.O: 294 ± 3, 46 ± 3
C[C@H](O)[C@]1(S)CNSC1 → C=CC1(S)CNSC1.O: 319 ± 3, 68 ± 3
CC(C/C=C\N)OCCO → C=COC(C)C/C=C\N.O: 330 ± 3, 48 ± 3
C=C(/C=N/OC)C(C)O → C=CC(=C)/C=N/OC.O: 321 ± 3, 62 ± 3